Easiest reactions found, calculated (electronic energies, gas phase; products apart; ±0.02 eV)

C[Si](C)(C)C1C=CC1

| product | barrier (eV) | reaction energy (eV) |
|---|---|---|
| C=C/C=C\[Si](C)(C)C | 1.38 | -0.49 |
| C1=CCC1.C=[Si](C)C | 2.61 | +2.31 |
| C[Si]1(C)C[C@@H]2CC[C@@H]21 | 4.40 | +0.07 |

---

CC/C=N/C(C)C[SiH3]

| product | barrier (eV) | reaction energy (eV) |
|---|---|---|
| CCCN1[SiH2]CC1C | 2.37 | -0.53 |
| C/C=N/CCC.C=[SiH2] | 2.65 | +1.90 |
| C/C=N\CCC.C=[SiH2] | 2.77 | +2.06 |
| C/C=C/NC(C)C[SiH3] | 3.08 | +0.25 |
| CCC1=NC(C)C[SiH2]1.[H][H] | 3.50 | +0.56 |